Easiest reactions found, calculated (electronic energies, gas phase; products apart; closed-shell steps only)

CCC(=O)C(C)(F)CBO
→ C=C(C)C(=O)CC.OBF: activation energy 123 ± 3 kJ/mol; ΔE = -82 ± 3 kJ/mol
→ CC[C@@H]1OB(O)C[C@@]1(C)F: activation energy 129 ± 3 kJ/mol; ΔE = -181 ± 3 kJ/mol
→ CC[C@@]1(O)OBC[C@@]1(C)F: activation energy 197 ± 3 kJ/mol; ΔE = -12 ± 3 kJ/mol
→ CCC(=O)/C(C)=C\BO.F: activation energy 235 ± 3 kJ/mol; ΔE = 65 ± 3 kJ/mol
→ C/C=C(/O)C(C)(F)CBO: activation energy 308 ± 3 kJ/mol; ΔE = 57 ± 3 kJ/mol
→ CC.CC1(F)CBOC1=O: activation energy 311 ± 3 kJ/mol; ΔE = 32 ± 3 kJ/mol
→ C/C=C(\O)C(C)(F)CBO: activation energy 311 ± 3 kJ/mol; ΔE = 47 ± 3 kJ/mol

---

CN1CC([C@@H](O)S)=C[C@H]1F
→ CN1CC(C=S)=CC1F.O: activation energy 182 ± 3 kJ/mol; ΔE = 37 ± 3 kJ/mol
→ CN1CC(C=O)=CC1F.S: activation energy 187 ± 3 kJ/mol; ΔE = 38 ± 3 kJ/mol

---

CC1=NC(C(C)C)CC1
→ C=CC.CC1CCC=N1: activation energy 267 ± 3 kJ/mol; ΔE = 127 ± 3 kJ/mol
→ CC1=CCC(C(C)C)=N1.[H][H]: activation energy 270 ± 3 kJ/mol; ΔE = 133 ± 3 kJ/mol
→ CC1=CCC=N1.CCC: activation energy 354 ± 3 kJ/mol; ΔE = 101 ± 3 kJ/mol
→ C/C=C(C)\N=C\C(C)C: activation energy 396 ± 3 kJ/mol; ΔE = 84 ± 3 kJ/mol
→ C=C=NC(CC)C(C)C: activation energy 436 ± 3 kJ/mol; ΔE = 125 ± 3 kJ/mol

---

BC1=C(C(=C)C#C)OC(C)C1
→ C=C=C1CBC2=C1OC(C)C2: activation energy 204 ± 3 kJ/mol; ΔE = -121 ± 3 kJ/mol
→ CC1=C=CBC2=C1OC(C)C2: activation energy 268 ± 3 kJ/mol; ΔE = -51 ± 3 kJ/mol
→ [BH2-]=C1CC(C)=[O+]/C1=C(\C)C#C: activation energy 391 ± 9 kJ/mol; ΔE = 153 ± 7 kJ/mol